Calculated barriers for different R in [R]c1ccco1 with cyanomethanide (hydrogen transfer between molecules) (electronic energies, gas phase; relative to the pair in contact; lowest routes found; ±0.8 kcal/mol)

R = cyanomethyl: N#CCc1ccco1.[CH2-]C#N → CC#N.N#CCc1[c-]cco1

barrier, kcal/mol
[CH2-]C#N.c1ccoc1 → CC#N.[c-]1ccoc1: 16.5
CS(=O)(=O)c1ccco1.[CH2-]C#N → CC#N.CS(=O)(=O)c1[c-]cco1: 13.8
N#CCc1ccco1.[CH2-]C#N → CC#N.N#CCc1[c-]cco1: 19.5
O=Cc1ccco1.[CH2-]C#N → CC#N.O=Cc1[c-]cco1: 14.2
COC(=O)c1ccco1.[CH2-]C#N → CC#N.COC(=O)c1[c-]cco1: 16.0